Computed reactions and their energies (gas phase, no zero-point energy; reactants and products apart; closed-shell steps only; from a machine-learned potential, ±0.6 kcal/mol)

product, reaction energy (kcal/mol)

# COC1=C(N)C(N)C1
C=C(OC)/C(N)=C/N	-11.6
C=C(OC)/C(N)=C\N	-9.4
CO[C@@]1([C]N)C[C@@H]1N	33.5
C[C@@]1(N)C(=O)C[C@H]1N	-23.9
CO/C(C)=C(\N)C=N	-13.7
# CC(Br)/C(C=S)=N/N
CC(Br)/C(=C/S)N=N	9.2
Br.C/C=C(/C=S)N=N	28.0
C/C(Br)=C(/C=S)NN	11.9
CC(Br)/C(=C/[S-])[NH+]=N	10.6
C=CBr.NN=C=CS	49.9
# BrC1CN1.C=CC=C
C/C=C\CN1CC1Br	-17.1
C/C=C\CC1(Br)CN1	-25.8
C/C=C\C[C@@H]1N[C@@H]1Br	-24.0
# C/C=C1\CNC1Br
Br.C/C=C1/C=NC1	17.8
Br.C=CC1=CNC1	23.2
CC[C@@]12CN1[C@@H]2Br	16.3
# CN(/C=C/SO)CF
CN(CF)C1CS1=O	9.8
CN(/[C-]=C/[SH+]O)CF	60.6
CN(C=C=S)CF.O	12.7
CN(CF)CC=S=O	4.4
# CC1=NCC=C1N
CC1=C(N)CC=N1	4.6
Cc1[nH]ccc1N	-6.1
C=C1NCC=C1N	8.3
CC1=NCCC1=N	-0.1